Easiest reactions found, calculated (electronic energies, gas phase; products apart; closed-shell steps only; from a machine-learned potential)

Start: CC1SCC(OCF)=C1CS
  C=S.CC1C=C(OCF)CS1   activation energy 58 ± 2 kcal/mol, energy change 30 ± 1 kcal/mol
  C[C@H]1SC/C(=[O+]\CF)[C@@H]1C[S-]   activation energy 62 ± 2 kcal/mol, energy change 57 ± 2 kcal/mol
  C/C=C(\CS)C(C=S)OCF   activation energy 69 ± 1 kcal/mol, energy change 20 ± 1 kcal/mol
  CC1SCC(O)=C1CSCF   activation energy 78 ± 1 kcal/mol, energy change -5 ± 1 kcal/mol
Start: C#C[C@]1(C)SCN[C@H]1Cl
  C#CC1(C)C=NCS1.Cl   activation energy 22 ± 1 kcal/mol, energy change 11 ± 1 kcal/mol
  C=C=C(C)C(Cl)NC=S   activation energy 47 ± 1 kcal/mol, energy change -3 ± 1 kcal/mol
  C#C[C@](C)(S)[C@H](Cl)N=C   activation energy 52 ± 1 kcal/mol, energy change 16 ± 1 kcal/mol
  C=C=C(C)SC/N=C\Cl   activation energy 61 ± 1 kcal/mol, energy change 9 ± 1 kcal/mol
  C#CC(=C)C(Cl)NCS   activation energy 63 ± 2 kcal/mol, energy change 15 ± 1 kcal/mol
  C=C1[C@@]2(Cl)NCS[C@@]12C   activation energy 77 ± 2 kcal/mol, energy change 4 ± 1 kcal/mol